Isomers, calculated energies in kcal/mol (gas phase, no zero-point energy; best shapes found; machine-learned potential, ±0.6 kcal/mol)

isomer,energy
N=C/C(O)=C\Cl,0.0
O=C1CNC1Cl,1.8
O[C@@]12CN1[C@@H]2Cl,31.5

isomer,energy
CSC(C)(C=O)C(C)=N,0.0
C=C(N)C(C)(C=O)SC,3.5
CSC1(C)COCC1=N,4.0
CS[C@@]1(C)C(=N)C[C@H]1O,12.1
C=C1N[C@@H](O)[C@@]1(C)SC,13.5